Calculated reactions, lowest barriers found (gas phase, electronic energies; products apart; ±0.6 kcal/mol)

reaction, barrier, reaction energy (kcal/mol)
NCC(Br)CC(=O)O >> OC1(O)CC(Br)CN1  43.5  +9.1
NCC(Br)CC(=O)O >> O.O=C1CC(Br)CN1  48.5  +3.9
NCC(Br)CC(=O)O >> Br.N/C=C/CC(=O)O  57.5  +17.7
NCC(Br)CC(=O)O >> [NH3+]C[C-](Br)CC(=O)O  63.6  +58.8
NCC(Br)CC(=O)O >> NCC(Br)C=C(O)O  73.7  +22.8
NCC(Br)CC(=O)O >> CC(Br)CN.O=C=O  76.0  -6.2
NCC(Br)CC(=O)O >> NCC(Br)C=C=O.O  80.3  +35.8
NCC(Br)CC(=O)O >> C=N.O=C(O)CCBr  87.9  +24.4
CC/C=N/SCC(=O)CC >> C/C=C1/CSNC(CC)O1  41.9  +5.0
CC/C=N/SCC(=O)CC >> CCC(=O)C=S.CCC=N  46.6  +18.3
CC/C=N/SCC(=O)CC >> CC/C=N/S/C=C(/O)CC  64.4  +10.1
CC/C=N/SCC(=O)CC >> CC/C=N/SC.CC=C=O  85.8  +29.1
CC/C=N/SCC(=O)CC >> CCC1CCC(=O)CSN1  90.7  -10.1
C/N=C1\CC1(N)CNC >> C=C(NC)C(=N)CNC  17.8  -27.8
C/N=C1\CC1(N)CNC >> C=C([N-]C)C(=[NH2+])CNC  18.1  +2.5
C/N=C1\CC1(N)CNC >> C[N-]C1=CC1([NH3+])CNC  57.3  +43.9
C/N=C1\CC1(N)CNC >> C/N=C(\C)C(=N)CNC  60.3  -29.2